Computed reactant, transition state and product (gas phase, no zero-point energy; ±0.8 kcal/mol)

C=COC(/C=C\Cl)c1cccs1 → O=CCC1C=CS/C1=C\C=C/Cl ([3,3] sigmatropic shift)

Start (Å)
C -2.00 -0.79 2.28
C -0.76 -0.84 1.81
C -0.16 0.14 0.85
O 1.21 0.25 1.22
C 1.88 1.27 0.60
C 3.19 1.42 0.73
Cl -3.13 0.44 1.85
C -0.32 -0.28 -0.57
C -1.19 0.23 -1.50
C -1.14 -0.45 -2.74
C -0.22 -1.46 -2.74
S 0.57 -1.60 -1.22
H -2.41 -1.52 2.96
H -0.13 -1.66 2.12
H -0.66 1.11 0.97
H 1.27 1.94 0.00
H 3.68 2.25 0.24
H 3.78 0.73 1.31
H -1.86 1.05 -1.28
H -1.73 -0.20 -3.60
H 0.05 -2.13 -3.54

Saddle point (Å), 29.3 kcal/mol above the start
C -1.56 -1.00 3.08
C -0.89 -1.17 1.94
C -0.88 -0.24 0.84
O 0.75 0.97 1.47
C 0.97 1.81 0.54
C 1.61 1.47 -0.64
Cl -2.56 0.36 3.41
C -0.41 -0.56 -0.43
C -0.33 0.33 -1.51
C 0.26 -0.26 -2.67
C 0.73 -1.51 -2.42
S 0.45 -2.03 -0.80
H -1.53 -1.71 3.89
H -0.29 -2.07 1.86
H -1.52 0.63 0.92
H 0.53 2.81 0.62
H 1.78 2.21 -1.40
H 2.13 0.52 -0.71
H -0.89 1.25 -1.53
H 0.35 0.23 -3.62
H 1.23 -2.17 -3.11

Product (Å), -4.5 kcal/mol from the start
C -1.89 -1.39 2.91
C -1.18 -1.51 1.78
C -0.89 -0.45 0.85
O 1.48 2.39 1.49
C 0.84 2.25 0.48
C 1.29 1.42 -0.70
Cl -2.59 0.09 3.44
C -0.16 -0.60 -0.27
C 0.17 0.51 -1.25
C 0.63 -0.16 -2.50
C 0.89 -1.46 -2.38
S 0.54 -2.13 -0.80
H -2.08 -2.22 3.57
H -0.79 -2.50 1.57
H -1.29 0.53 1.07
H -0.14 2.75 0.36
H 1.58 2.13 -1.49
H 2.16 0.84 -0.43
H -0.72 1.12 -1.42
H 0.82 0.39 -3.41
H 1.28 -2.12 -3.14

Bond lengths, start to saddle to product (Å; atoms in order): C3–O4 1.43, 2.13, 3.75; C6–C9 5.06, 2.41, 1.54